Easiest reactions found, calculated (electronic energies, gas phase; relative to separate molecules; ±0.8 kcal/mol)

Reactions of C=C(S)C1=NC1.C=CC1=CC1N
  C=C[C@]12CC(S)=C3CN3[C@H]1[C@@H]2N   barrier 19.5 kcal/mol, ΔE -40.5 kcal/mol  ([4+2] cycloaddition)
  N[C@H]1C2=CCC[C@](S)(C3=NC3)[C@@H]21   barrier 19.9 kcal/mol, ΔE -39.3 kcal/mol  ([4+2] cycloaddition)
  N[C@H]1C=C1[C@H]1CCC(S)=C2CN21   barrier 24.0 kcal/mol, ΔE -23.2 kcal/mol  ([4+2] cycloaddition)